Loss of ammonia: 12 computed examples (electronic energies, gas phase; products apart; closed-shell steps only)

barrier, reaction energy in kcal/mol
CCC#CPN → CC=C=C=P.N: 54.2 ± 0.4, +30.9 ± 0.4
C=C(/C=N\C)NC(C)(C)N → C=C(/C=N\C)N=C(C)C.N: 55.2 ± 0.7, +9.9 ± 0.7
NOC(N)O → N.NOC=O: 40.4 ± 0.4, +0.9 ± 0.3
NC(=O)CC#CBr → N.O=C=CC#CBr: 74.0 ± 0.5, +37.5 ± 0.5
COCC#CC(N)=O → COC=C=C=C=O.N: 71.3 ± 0.6, +41.3 ± 0.6
CSC#CC(N)CO → CSC#C/C=C/O.N: 75.5 ± 0.6, +10.4 ± 0.6
C=CC(C)(N)/N=C(/F)CF → C=C/C(C)=N\C(F)=C\F.N: 51.2 ± 0.7, +15.6 ± 0.7
CC[C@@H](C)[C@@H](CCl)[C@@H](C)N → C/C=C(/CCl)C(C)CC.N: 76.0 ± 0.7, +12.3 ± 0.7
C#CCC(N)=O → C#CC=C=O.N: 74.3 ± 0.4, +37.6 ± 0.4
CO[C@@H](C)[C@@H](CN)CO → C=C(CO)C(C)OC.N: 66.0 ± 0.6, +15.2 ± 0.6
NCC#CCCN → C=CC#CCN.N: 64.9 ± 0.5, +13.7 ± 0.5
C=C1C(C)CCN1N → C=C1N=CCC1C.N: 58.8 ± 2.1, -10.2 ± 0.6